Calculated barriers for different R in [R]CN=C=N with water (addition) (gas phase, no zero-point energy; relative to separate molecules; lowest routes found; ±2 kJ/mol)

R = methoxymethyl: COCCN=C=N.O → COCCNC(=N)O

R,barrier / kJ/mol,reaction energy / kJ/mol
hydroxymethyl,153,-99
trifluoromethoxy,156,-108
H,163,-100
cyanomethyl,164,-93
cyclobutyl,167,-97
propynyl,167,-98
isopropenyl,168,-101
formyl,168,-101
mercapto,169,-95
2-hydroxyethyl,172,-94
methoxymethyl,174,-94
carbamoyl,184,-99